Loss of water: 6 computed examples (gas phase, electronic energies; products apart; closed-shell steps only; ±0.6 kcal/mol)

(barrier, reaction energy; kcal/mol)
- CS(=O)(=O)NC(=O)O → CS(=O)(=O)N=C=O.O: 56.4, +21.2
- CC1(O)CC(=C=CCl)C1 → CC1=CC(=C=CCl)C1.O: 69.1, +15.7
- CSNC(=O)O → CSN=C=O.O: 57.3, +23.7
- O=C(O)NOc1ccccc1 → O.O=C=NOc1ccccc1: 57.0, +30.5
- CONC(=O)O → CON=C=O.O: 57.6, +30.6
- CC(C)(CN)CNCO → C=NCC(C)(C)CN.O: 55.3, +11.4